Loss of hydrogen sulfide: 12 computed examples (gas phase, no zero-point energy; products apart; closed-shell steps only; from a machine-learned potential)

barrier, reaction energy in kcal/mol
- C[C@]1(O)O[C@@H](S)C=C1S → CC1(O)OC=CC1=S.S: 50 ± 1, 11 ± 1
- C[C@H]1[C@H](F)[C@@H]1[C@@H](O)S → C[C@H]1[C@H](F)[C@@H]1C=O.S: 44 ± 1, 10 ± 1
- C[C@@H](S)[C@@H](C)C(C)(C)N → C=CC(C)C(C)(C)N.S: 70 ± 1, 19 ± 1
- C[C@H]1CC(F)=C(SCl)[C@@]1(C)S → CC1=C(SCl)C(F)=CC1C.S: 46 ± 1, 18 ± 1
- S[C@]12CCSC[C@H]1C2 → C1=C2CC2CSC1.S: 83 ± 2, 38 ± 1
- C[Si@]12CCN[C@H]1[C@@H](S)[C@]2(N)S → C[Si@]12CCN[C@H]1[C@@H](S)C2=N.S: 42 ± 1, 17 ± 1
- CCC(=C=CF)C(=O)S → CCC(=C=O)C#CF.S: 71 ± 1, 46 ± 1
- CC[C@H](S)[C@@H](C)OC → CC/C=C(/C)OC.S: 71 ± 1, 19 ± 1
- C/C(CS)=C(/N)Br → C=C(C)C(=N)Br.S: 33 ± 1, 12 ± 1
- C[BH2-]N(C#[NH+])CS → C=[N+]([BH2-]C)C#N.S: 38 ± 1, 17 ± 1
- C=C(N)/C(CC)=C(\C)CS → C=C(C)/C(=C\C)C(=C)N.S: 57 ± 1, 18 ± 1
- CC(O)(S)C(F)F → CC(=O)C(F)F.S: 50 ± 1, 12 ± 1